Calculated reactions, lowest barriers found (electronic energies, gas phase; products apart; from a machine-learned potential)

**C#C/C(Br)=C\C**
1. C=C=C(Br)C=C; Ea = 2.14 ± 0.02 eV; reaction energy -0.01 ± 0.02 eV
2. CC=C=C=CBr; Ea = 2.68 ± 0.02 eV; reaction energy +0.35 ± 0.02 eV
3. Br.C#CC#CC; Ea = 2.86 ± 0.09 eV; reaction energy +1.14 ± 0.02 eV
4. C/C=C1C=C\1Br; Ea = 3.24 ± 0.09 eV; reaction energy +1.12 ± 0.02 eV